Calculated reactions, lowest barriers found (gas phase, no zero-point energy; products apart; closed-shell steps only; machine-learned potential, ±0.02 eV)

reactant: CC(C)=NC(=N)ON
product: C=C(C)/N=C(\N)ON
barrier: 2.18 eV
reaction energy: 0.06 eV

reactant: CC(C)=NC(=N)ON
product: CC(C)=N.N#CON
barrier: 2.69 eV
reaction energy: 1.33 eV

reactant: CC(C)=NC(=N)ON
product: CC(C)N=C=N.N=O
barrier: 2.78 eV
reaction energy: 1.61 eV

reactant: CC(C)=NC(=N)ON
product: C=C(C)NC(=N)ON
barrier: 2.97 eV
reaction energy: 0.11 eV